Loss of formaldehyde: 13 computed examples (electronic energies, gas phase; products apart; closed-shell steps only)

barrier, reaction energy in kJ/mol
O=C(CCO)CCF → C=O.CC(=O)CCF: 404 ± 2, 84 ± 2
C/C=C/C(O)N(C)CO → C/C=C/C(O)NC.C=O: 174 ± 3, 79 ± 3
O=CCC(=O)CCO → C=C(O)CC=O.C=O: 177 ± 1, 127 ± 1
Nc1ccc(CC(=O)CCO)cc1 → C=O.CC(=O)Cc1ccc(N)cc1: 393 ± 4, 87 ± 4
C=CCCC(=O)CCO → C=CCCC(C)=O.C=O: 396 ± 2, 85 ± 2
CCC(=O)CCO → C=C(O)CC.C=O: 175 ± 1, 135 ± 1
CCN(CO)C(=O)OC → C=O.CCN([C]O)CO: 403 ± 3, 315 ± 3
NCC(=O)CCO → C=C(O)CN.C=O: 177 ± 2, 127 ± 2
CC(=O)NCC(=O)CCO → C=C(O)CNC(C)=O.C=O: 185 ± 3, 124 ± 3
CCN(CO)C(=O)OC → C=O.CCNC(=O)OC: 248 ± 3, 79 ± 3
CC(C)(C)CC(=O)CCO → C=C(O)CC(C)(C)C.C=O: 170 ± 2, 133 ± 2
CSCC(=O)CCO → C=O.CSCC(C)=O: 400 ± 2, 75 ± 2
C[C@@H](C=O)[C@H](C)CCl → C=CC(C)CCl.C=O: 344 ± 3, 136 ± 2